Reactions found by calculation (gas phase, electronic energies; products apart; from a machine-learned potential, ±0.6 kcal/mol)

CNC(C)(C)[C:1](C)([CH3:2])[Cl:3] → CNC(C)(C)[C:1](C)=[CH2:2].[ClH:3] (loss of hydrogen chloride): broken C1–Cl3, C2–H4; formed Cl3–H4; barrier 49.9 kcal/mol, ΔE 19.7 kcal/mol

CC(C)(Cl)[C:2](C)([NH:1]C)[CH3:3] → CC(C)(Cl)[C:2](C)=[CH2:3].C[NH2:1] (loss of methylamine): broken N1–C2, C3–H4; formed N1–H4; barrier 72.7 kcal/mol, ΔE 18.4 kcal/mol

CN[C:1](C)([CH3:2])[C:3](C)(C)Cl → CN[C:1](C)=[CH2:2].C[CH:3](C)Cl (fragmentation): broken C1–C3, C2–H4; formed C3–H4; barrier 82.2 kcal/mol, ΔE 16.6 kcal/mol

C[NH:1][C:2](C)(C)[C:3](C)(C)Cl → C[CH:3](C)Cl.C[N:1]=[C:2](C)C (fragmentation): broken N1–H4, C2–C3; formed C3–H4; barrier 97.4 kcal/mol, ΔE 14.2 kcal/mol

B1CB(C=[O:2])C(=[CH2:1])O1 → B1C[B-]2=C(O1)[CH2:1][O+:2]=C2 (ring closure (ring of 5)): formed C1–O2; barrier 39.9 kcal/mol, ΔE 17.9 kcal/mol

C=[C:1]1OBC[B:2]1[CH:3]=[O:4] → C=[C:1]1OBC[B:2]2[CH:3]1[O:4]2 (rearrangement): broken C1–B2; formed C1–C3, B2–O4; barrier 45.9 kcal/mol, ΔE -8.6 kcal/mol

C=C1OB[CH2:1][B:2]1[CH:3]=[O:4] → C=C1OB[CH2:1][CH:3]2[B:2]1[O:4]2 (rearrangement): broken C1–B2; formed C1–C3, B2–O4; barrier 48.0 kcal/mol, ΔE 2.4 kcal/mol

O=CB1CB[O:3][C:2]1=[CH2:1] → O=CB(CB[OH:3])[C:2]#[CH:1] (rearrangement): broken C1–H4, C2–O3; formed O3–H4; barrier 79.4 kcal/mol, ΔE 7.9 kcal/mol

CNC#[C:1]C(C=O)(COC)[SH:2] → CN[C][C@H:1]1[C@@](C=O)(COC)[S:2]1 (rearrangement): broken S2–H3; formed C1–S2, C1–H3; barrier 38.4 kcal/mol, ΔE 1.7 kcal/mol

CNC#[C:1]C(C=O)(COC)[SH:2] → CN[C][C@@H:1]1[C@@](C=O)(COC)[S:2]1 (rearrangement): broken S2–H3; formed C1–S2, C1–H3; barrier 40.2 kcal/mol, ΔE 3.9 kcal/mol

CNC#C[C:1](COC)([SH:2])[CH:3]=O → CNC#C[C:1](COC)=[S:2].O=[CH2:3] (loss of formaldehyde): broken C1–C3, S2–H4; formed C3–H4; barrier 71.4 kcal/mol, ΔE 23.8 kcal/mol